Computed reactant, transition state and product (gas phase, no zero-point energy; ±0.7 kcal/mol)

C=CC1(N)CCON/C1=C\C → C=C[C@@]1(N)CCO[C@@H](C)C1=N ([1,3] shift of a group)

Start (Å)
C 2.41 -1.10 1.25
C 1.10 -1.23 1.04
C 0.12 -0.12 0.76
N -1.01 -0.34 1.68
C 0.76 1.27 0.91
C -0.26 2.37 0.61
O -1.32 1.87 -0.20
N -0.69 1.07 -1.22
C -0.42 -0.21 -0.67
C -0.57 -1.34 -1.37
C -1.12 -1.45 -2.75
H 2.91 -0.14 1.21
H 3.02 -1.96 1.46
H 0.65 -2.21 1.11
H -0.70 -0.17 2.63
H -1.75 0.32 1.47
H 1.59 1.35 0.21
H 1.15 1.38 1.92
H 0.22 3.22 0.12
H -0.76 2.72 1.51
H -1.37 1.03 -1.96
H -0.22 -2.26 -0.91
H -1.73 -2.34 -2.85
H -1.74 -0.60 -3.03
H -0.32 -1.52 -3.50

Saddle point (Å), 37.7 kcal/mol above the start
C 2.89 -0.52 0.97
C 1.66 -0.99 0.75
C 0.40 -0.18 0.61
N -0.55 -0.76 1.57
C 0.64 1.32 0.83
C -0.63 2.15 0.83
O -1.47 1.98 -0.24
N 0.58 0.19 -1.76
C -0.12 -0.38 -0.82
C -1.30 -1.13 -1.05
C -1.91 -1.25 -2.41
H 3.10 0.53 1.05
H 3.73 -1.20 1.05
H 1.50 -2.06 0.67
H -0.17 -0.68 2.51
H -1.43 -0.26 1.56
H 1.31 1.68 0.04
H 1.14 1.46 1.79
H -0.40 3.22 0.94
H -1.25 1.93 1.72
H 0.16 0.03 -2.67
H -1.75 -1.64 -0.22
H -2.85 -1.78 -2.36
H -2.09 -0.26 -2.84
H -1.25 -1.79 -3.10

Product (Å), -39.7 kcal/mol from the start
C 3.09 -0.03 0.95
C 2.07 -0.78 0.56
C 0.63 -0.37 0.56
N -0.05 -1.29 1.50
C 0.42 1.11 0.91
C -1.03 1.52 0.74
O -1.49 1.27 -0.58
N 0.67 -1.13 -1.74
C -0.01 -0.60 -0.81
C -1.44 -0.12 -0.91
C -2.07 -0.27 -2.27
H 2.97 1.00 1.28
H 4.10 -0.42 0.95
H 2.25 -1.80 0.23
H 0.48 -1.33 2.36
H -0.98 -0.96 1.74
H 1.03 1.72 0.24
H 0.75 1.30 1.94
H -1.15 2.59 0.90
H -1.68 1.00 1.46
H 0.11 -1.22 -2.59
H -2.05 -0.67 -0.17
H -3.08 0.13 -2.25
H -1.50 0.29 -3.01
H -2.11 -1.31 -2.57

Changing bonds at start, saddle and product (Å; atoms numbered as listed): O7-N8 1.44, 3.12, 3.43; O7-C10 3.50, 3.22, 1.42


CCNC(S)OCO → CCNC=S.OCO

Start (Å)
C -1.30 -1.47 -2.26
C -0.35 -0.73 -1.35
N -0.73 -0.93 0.04
C 0.17 -0.37 0.99
S -0.37 -0.70 2.70
O 0.36 1.01 0.76
C 1.47 1.56 1.43
O 1.73 2.82 0.90
H -2.32 -1.11 -2.14
H -1.30 -2.54 -2.03
H -1.03 -1.33 -3.30
H 0.66 -1.12 -1.47
H -0.32 0.33 -1.62
H -1.67 -0.60 0.22
H 1.14 -0.89 0.90
H -1.34 0.22 2.67
H 1.25 1.70 2.49
H 2.32 0.88 1.32
H 1.90 2.71 -0.04

Saddle point (Å), 32.1 kcal/mol above the start
C -0.98 -1.73 -2.26
C -0.16 -0.94 -1.25
N -0.74 -1.07 0.08
C -0.07 -0.55 1.14
S -0.90 -0.48 2.70
O 0.02 1.18 1.00
C 1.31 1.68 1.27
O 1.30 3.07 1.29
H -2.00 -1.36 -2.29
H -1.00 -2.78 -2.00
H -0.55 -1.62 -3.26
H 0.86 -1.32 -1.21
H -0.11 0.11 -1.54
H -1.74 -0.95 0.14
H 0.99 -0.78 1.12
H -0.61 0.97 2.08
H 1.65 1.36 2.26
H 1.99 1.30 0.50
H 1.01 3.38 0.43

Product (Å), -13.3 kcal/mol from the start
C -0.41 -1.96 -2.10
C 0.78 -1.61 -1.22
N 0.37 -0.96 0.01
C 0.48 -1.51 1.21
S 0.00 -0.84 2.65
O -0.81 1.60 0.74
C 0.00 2.71 0.99
O -0.58 3.61 1.89
H -0.99 -1.06 -2.34
H -1.07 -2.65 -1.58
H -0.08 -2.41 -3.03
H 1.34 -2.50 -0.96
H 1.46 -0.94 -1.76
H -0.05 -0.03 -0.03
H 0.93 -2.50 1.20
H -0.80 1.04 1.54
H 0.95 2.42 1.43
H 0.17 3.18 0.01
H -1.41 3.89 1.52

Bond lengths, start to saddle to product (Å; atoms in order): C4-O6 1.41, 1.74, 3.40; S5-H16 1.34, 1.60, 2.33; O6-H16 2.68, 1.26, 0.98